Computed activation energies (gas phase, electronic energies; relative to separate molecules; ±4 kJ/mol)

**BO.CC(=O)OC(=O)CC(C)C**
- CC(C)CC(=O)OC(C)OBO: activation energy 62 kJ/mol
- BOC(=O)CC(C)C.CC(=O)O: activation energy 92 kJ/mol
- CC(=O)O[BH2-]OC(=[OH+])CC(C)C: activation energy 166 kJ/mol
- BOC(O)(CC(C)C)OC(C)=O: activation energy 170 kJ/mol